Computed activation energies (electronic energies, gas phase; closed-shell steps only; machine-learned potential)

From CN1CN2[C@H]1[C@H]2Cl
- C=NC(Cl)/C=N/C: activation energy 14.0 ± 0.5 kcal/mol


From CCN1OCCCC1=O
- C=C.OC1=NOCCC1: activation energy 59.7 ± 0.6 kcal/mol  (loss of ethylene)
- CC/N=C(\O)CCC=O: activation energy 63.7 ± 0.7 kcal/mol
- C/C=N\C(=O)CCCO: activation energy 63.9 ± 0.6 kcal/mol
- CCN1C(=O)C1CCO: activation energy 72.3 ± 0.7 kcal/mol


From C=C1CNC(C)CC1=O
- C=C1C[NH2+]C(C)C=C1[O-]: activation energy 55.7 ± 0.6 kcal/mol  (hydrogen shift)
- C=C1CNC(C)OC1=C: activation energy 56.5 ± 0.6 kcal/mol  ([1,3] shift of a group)
- CC1=[NH+]CC(C)=C([O-])C1: activation energy 57.4 ± 0.6 kcal/mol  ([1,5] hydrogen shift)
- C=C1CNC(C)C=C1O: activation energy 67.9 ± 0.6 kcal/mol  ([1,3] hydrogen shift)
- C=CC(=O)CC(C)N=C: activation energy 77.4 ± 2.1 kcal/mol
- C[C@H]1CC(=O)[C@]2(C)CN12: activation energy 83.8 ± 0.6 kcal/mol


From C=CCC[SiH](C)CF
- C=CCC[Si](C)(C)F: activation energy 53.2 ± 0.6 kcal/mol
- C[Si]1(CF)CCCC1: activation energy 57.0 ± 0.6 kcal/mol
- C=CCC[SiH](F)CC: activation energy 58.0 ± 0.6 kcal/mol
- C[C@H]1CC[Si@]1(C)CF: activation energy 65.0 ± 0.6 kcal/mol
- C=CC.C=[Si](C)CF: activation energy 66.4 ± 0.6 kcal/mol  (loss of propene)
- C=CCC[Si](=C)C.F: activation energy 76.1 ± 0.6 kcal/mol  (loss of hydrogen fluoride)
- C[Si@H]1CCCC[C@@H]1F: activation energy 96.6 ± 0.6 kcal/mol
- C[Si@H]1CCCC[C@H]1F: activation energy 97.1 ± 0.6 kcal/mol


From CSC1CCCC1(C)C
- CC1(C)C=CCC1.CS: activation energy 72.8 ± 2.1 kcal/mol  (loss of methanethiol)
- C=C(C)CCCCSC: activation energy 104.8 ± 0.6 kcal/mol
- CS[C@H]1CC[C@@H](C)[C@H]1C: activation energy 129.1 ± 2.1 kcal/mol


From C#C[C@](C)(OC)[C@@H]1CSN1
- C=C=C(C)C1CSN1.C=O: activation energy 46.5 ± 0.7 kcal/mol  (loss of formaldehyde)